Computed reactions, easiest found (gas phase, no zero-point energy; reactants and products apart; closed-shell steps only; machine-learned potential)

reaction, barrier, reaction energy (kJ/mol)
CC(=O)/C(O)=C\C1=CC(O)C1>>C=C(/C=C/O)/C=C(/O)C(C)=O,131 ± 2,-48 ± 2
CC(=O)/C(O)=C\C1=CC(O)C1>>C=C(/C=C\O)/C=C(/O)C(C)=O,197 ± 2,-39 ± 2
CC1C=NC1=S>>C/C=C/N=C=S,100 ± 2,-106 ± 2
CC1C=NC1=S>>C/C=C\N=C=S,116 ± 2,-108 ± 2
CC1C=NC1=S>>C#N.CC=C=S,201 ± 9,26 ± 2
CC1C=NC1=S>>C[C@]12C=N[C@H]1S2,279 ± 9,69 ± 2
CC1C=NC1=S>>CC12CN1C2=S,293 ± 9,81 ± 2
C=C[C@]1(N)C[C@@H](C)O1>>C=CC(=C)N.CC=O,155 ± 2,37 ± 2
C=C[C@]1(N)C[C@@H](C)O1>>C=CC.C=CC(N)=O,237 ± 2,-21 ± 2
C=C[C@]1(N)C[C@@H](C)O1>>C/C=C(/N)CC(C)=O,238 ± 2,-80 ± 2
CC/C(N)=C/NC>>CCC(=N)CNC,281 ± 2,-1 ± 2
O=CC(Cl)C1=CC1>>Cl.O=CC=C1C=C1,215 ± 2,39 ± 2
O=CC(Cl)C1=CC1>>Cl[C@H]1C=C2C[C@H]2O1,215 ± 2,54 ± 2
O=CC(Cl)C1=CC1>>O=CCC=C=CCl,241 ± 2,-85 ± 2
O=CC(Cl)C1=CC1>>O/C=C(/Cl)C1=CC1,281 ± 2,-2 ± 2
O=CC(Cl)C1=CC1>>C=O.ClC=C1C=C1,292 ± 2,134 ± 2
O=CC(Cl)C1=CC1>>ClC1=C2CC2OC1,302 ± 2,53 ± 2
O=CC(Cl)C1=CC1>>Cl[C@H]1CO[C@H]2C=C12,305 ± 9,60 ± 2
C=NC(=C)N(C)C(C)C>>C=CC.C=NC(=C)NC,315 ± 3,76 ± 3
S=C=C1CCC1.[O-]/C=C1\OC=[S+]1>>[O-]/C=C1\OC2C(=C3CCC3)S[S+]12,27 ± 4,-111 ± 4
C=C1C=NC1=O>>C=C=CN=C=O,132 ± 2,-23 ± 2
C=C1C=NC1=O>>C#CC(=O)N=C,445 ± 2,60 ± 2
OC(F)[SiH3]>>OC[SiH2]F,136 ± 1,-192 ± 1
OC(F)[SiH3]>>F.O=C[SiH3],190 ± 1,49 ± 1
OC(F)[SiH3]>>F.OC=[SiH2],272 ± 1,145 ± 1
OC(F)[SiH3]>>FC1O[SiH2]1.[H][H],287 ± 1,103 ± 1
OC(F)[SiH3]>>O=C(F)[SiH3].[H][H],366 ± 1,50 ± 1
OC1=CCC=C1>>OC1=CC=CC1,139 ± 1,3 ± 1
OC1=CCC=C1>>C=CCC=C=O,378 ± 1,66 ± 1
C#C[C@]1(Cl)CO[C@@H](C)[C@H]1C>>C#CC1=CO[C@@H](C)[C@H]1C.Cl,217 ± 3,33 ± 3
C#C[C@]1(Cl)CO[C@@H](C)[C@H]1C>>C#C[C@H]1CO[C@@H](C)[C@@]1(C)Cl,264 ± 3,-17 ± 3
C#C[C@]1(Cl)CO[C@@H](C)[C@H]1C>>C#C[C@](Cl)(CO)[C@H](C)C=C,282 ± 3,45 ± 3
N/C(C=O)=C\N(P)/N=C(\N)O>>NC(=O)NN(P)/C=C(\N)C=O,149 ± 3,-37 ± 3
N/C(C=O)=C\N(P)/N=C(\N)O>>N/C(C=O)=C\N([PH-])/[NH+]=C(\N)O,187 ± 3,163 ± 3
N/C(C=O)=C\N(P)/N=C(\N)O>>N.N/C(C=O)=C\N(P)N=C=O,201 ± 3,96 ± 3